[4+2] cycloaddition, calculated (electronic energies, gas phase; relative to separate molecules; closed-shell steps only; ±0.8 kcal/mol)

(reaction energy, barrier; kcal/mol)
C=C(N)C=C=N.CC1=C[SiH2]1 | C[C@@]12[SiH2][C@@H]1CC(N)=CC2=N | -60 | 26
C=C/C=C\Cl.CNC(=N)OO | CN[C@@]1(OO)CC=C[C@@H](Cl)N1 | -20 | 46
C#CC(=S)CO.NC(O)C(F)=S | N[C@@H](O)[C@]1(F)SC=C=C(CO)S1 | -18 | 14
C#CC(Br)=C=C.CCCC1=CNO1 | C=C1C(Br)=C=C[C@@]2(CCC)ON[C@@H]12 | -41 | 25
C1=CNN1.FC1=C(N2OO2)C=CO1 | F[C@@]12O[C@@H](C=C1N1OO1)[C@H]1NN[C@H]12 | -22 | 20
C#C/N=C/C.O=C1N=CC1S | C[C@@H]1N=C=C[C@@]2(N=C[C@H]2S)O1 | -4 | 23
C#C/N=C/C.O=C1N=CC1S | C[C@@H]1N=C=CN2C(=O)[C@H](S)[C@@H]12 | -26 | 24
N=C1CC1C=O.S=C1SC=C1Cl | N=C1C[C@@H]1[C@H]1OSC2=C(Cl)[C@H]1S2 | 29 | 39
C#COC=C.ClC#CC1=CS1 | C#CO[C@@H]1CC(Cl)=C=C2S[C@H]21 | -45 | 24
C=C=CC(O)=S.C=CC1CN1O | C=C1C=C(O)SC[C@@H]1[C@@H]1CN1O | -47 | 21
C=C=CC(O)=S.C=CC1CN1O | C=C1C=C(O)S[C@@H]([C@@H]2CN2O)C1 | -46 | 15
CC(F)C1C=C1.F/N=C1/CC1=S | C[C@@H](F)[C@H]1[C@@H]2SC3=C(C3)N(F)[C@@H]21 | -48 | 13